Calculated reactions, lowest barriers found (gas phase, electronic energies; reactants and products apart; closed-shell steps only; ±0.7 kcal/mol)

{"reactant": "CC(C)P(C)(C)=O", "reactions_kcal_mol": [{"product": "C=P(C)(O)C(C)C", "barrier": 57, "reaction_energy": 36, "type": "[1,3] hydrogen shift"}, {"product": "CC(C)=P(C)(C)O", "barrier": 61, "reaction_energy": 42, "type": "[1,3] hydrogen shift"}, {"product": "CC1CP1(C)(C)O", "barrier": 67, "reaction_energy": 62}, {"product": "C=[P+](C)[O-].CCC", "barrier": 96, "reaction_energy": 45}, {"product": "C.C=[P+]([O-])C(C)C", "barrier": 96, "reaction_energy": 43, "type": "loss of methane"}, {"product": "CC=P(C)(C)OC", "barrier": 97, "reaction_energy": 52, "type": "[1,3] shift of a group"}, {"product": "C.CC(C)=[P+](C)[O-]", "barrier": 98, "reaction_energy": 42, "type": "loss of methane"}]}
{"reactant": "CS/C(S)=C/Cl.N=CSO", "reactions_kcal_mol": [{"product": "CSC(=S)C(Cl)NCSO", "barrier": 39, "reaction_energy": -20, "type": "addition"}]}
{"reactant": "C=C(COC)NOC", "reactions_kcal_mol": [{"product": "C=O.COCC(C)=N", "barrier": 31, "reaction_energy": -28, "type": "loss of formaldehyde"}, {"product": "COC/C(C)=N\\OC", "barrier": 56, "reaction_energy": -14, "type": "[1,3] hydrogen shift"}]}
{"reactant": "C1=COCNN1.CNCOSN", "reactions_kcal_mol": [{"product": "CNCOSNC1COCNN1", "barrier": 40, "reaction_energy": -13, "type": "addition"}, {"product": "CN(COSN)C1CNNCO1", "barrier": 63, "reaction_energy": -17, "type": "addition"}, {"product": "CNCOSNC1CNNCO1", "barrier": 65, "reaction_energy": -17, "type": "addition"}]}
{"reactant": "CCC(N)/C(Br)=C(/C)O", "reactions_kcal_mol": [{"product": "CC.CC(=O)/C(Br)=C/N", "barrier": 57, "reaction_energy": 4, "type": "loss of ethane"}, {"product": "C/C(O)=C\\Br.CCC=N", "barrier": 82, "reaction_energy": 23}, {"product": "C.CCC(N)C(Br)=C=O", "barrier": 93, "reaction_energy": 22, "type": "loss of methane"}, {"product": "C/C(O)=C(\\Br)C=N.CC", "barrier": 112, "reaction_energy": 19, "type": "loss of ethane"}]}
{"reactant": "CC(=O)OCC(C)O[N+](=O)[O-]", "reactions_kcal_mol": [{"product": "CC(=O)COC(C)=O.O=NO", "barrier": 47, "reaction_energy": -21}, {"product": "C=CCOC(C)=O.O=[N+]([O-])O", "barrier": 50, "reaction_energy": 21}, {"product": "CC(=O)O[N+]1([O-])OCC(C)O1", "barrier": 66, "reaction_energy": 49}]}
{"reactant": "C=C=N/C(=C/C)C(=O)CC", "reactions_kcal_mol": [{"product": "CC#CC(=O)CC.CC#N", "barrier": 50, "reaction_energy": 4}, {"product": "C#C/N=C(\\CC)C(=O)CC", "barrier": 57, "reaction_energy": 7, "type": "[1,5] hydrogen shift"}, {"product": "C=CC1(C(=O)CC)N=C1C", "barrier": 66, "reaction_energy": 3}, {"product": "C=C=NC(=C=O)C=C.CC", "barrier": 85, "reaction_energy": 33, "type": "loss of ethane"}]}
{"reactant": "CC(C)(Br)CN.CPN(O)C=O", "reactions_kcal_mol": [{"product": "CPN(O)C(O)NCC(C)(C)Br", "barrier": 37, "reaction_energy": 1, "type": "addition"}]}